Lowest calculated barriers found (gas phase, electronic energies; reactants and products apart; closed-shell steps only)

{"reactant": "N=C1COC(F)NO1", "reactions_kj_mol": [{"product": "F.N=C1COC=NO1", "barrier": 186, "reaction_energy": 23, "error": 2, "type": "loss of hydrogen fluoride"}, {"product": "N=C1COC(N)(F)O1", "barrier": 287, "reaction_energy": -215, "error": 2}, {"product": "N=C(CO)O/N=C\\F", "barrier": 296, "reaction_energy": 16, "error": 2}, {"product": "N=C(CO)O/N=C/F", "barrier": 296, "reaction_energy": 36, "error": 2}, {"product": "N[C@]12CO[C@H](F)N1O2", "barrier": 305, "reaction_energy": 10, "error": 2}]}
{"reactant": "C[C@@H]1[C@H](O)[C@@H]1O.O=C1CC(F)C1", "reactions_kj_mol": [{"product": "C[C@H]1[C@@H](O)[C@H]1OC(=O)C[C@H](C)F", "barrier": 212, "reaction_energy": -169, "error": 4}]}
{"reactant": "C=C(SC)C(C)(O)CBr", "reactions_kj_mol": [{"product": "C=C(CBr)C(=C)SC.O", "barrier": 303, "reaction_energy": 63, "error": 3, "type": "loss of water"}, {"product": "C#CC(C)(O)CBr.CS", "barrier": 364, "reaction_energy": 167, "error": 3, "type": "loss of methanethiol"}, {"product": "C=C(SC)C(C)=O.CBr", "barrier": 372, "reaction_energy": 52, "error": 3, "type": "loss of bromomethane"}, {"product": "C.C=C(SC)C(=O)CBr", "barrier": 382, "reaction_energy": 53, "error": 3, "type": "loss of methane"}]}
{"reactant": "CS(=O)(=O)O/C=C/CS", "reactions_kj_mol": [{"product": "C#CCS.CS(=O)(=O)O", "barrier": 232, "reaction_energy": 115, "error": 3}, {"product": "C=S(=O)(O)O/C=C/CS", "barrier": 292, "reaction_energy": 206, "error": 3, "type": "[1,3] hydrogen shift"}]}
{"reactant": "C=CCN", "reactions_kj_mol": [{"product": "NC1CC1", "barrier": 300, "reaction_energy": 19, "error": 8}, {"product": "C=[C-]C[NH3+]", "barrier": 302, "reaction_energy": 299, "error": 1, "type": "[1,3] hydrogen shift"}, {"product": "C/C=C/N", "barrier": 310, "reaction_energy": -26, "error": 1, "type": "[1,3] hydrogen shift"}, {"product": "CC1CN1", "barrier": 322, "reaction_energy": 34, "error": 1}, {"product": "C=C.C=N", "barrier": 329, "reaction_energy": 97, "error": 8, "type": "loss of ethylene"}, {"product": "C=C=CN.[H][H]", "barrier": 374, "reaction_energy": 187, "error": 8, "type": "loss of hydrogen"}, {"product": "C=CC=N.[H][H]", "barrier": 442, "reaction_energy": 110, "error": 1, "type": "loss of hydrogen"}, {"product": "C#C.CN", "barrier": 444, "reaction_energy": 163, "error": 8, "type": "loss of acetylene"}]}
{"reactant": "NN.O=CCBr", "reactions_kj_mol": [{"product": "NNC(O)CBr", "barrier": 93, "reaction_energy": -74, "error": 2, "type": "addition"}, {"product": "N[NH+]([H-]Br)C1CO1", "barrier": 113, "reaction_energy": 34, "error": 2}, {"product": "CBr.NNC=O", "barrier": 240, "reaction_energy": -78, "error": 2}]}
{"reactant": "CC/N=C(\\C)N(N)CO", "reactions_kj_mol": [{"product": "C=O.CCN/C(C)=N/N", "barrier": 107, "reaction_energy": 79, "error": 3, "type": "loss of formaldehyde"}, {"product": "C=C([N-]CC)[NH+](N)CO", "barrier": 292, "reaction_energy": 168, "error": 3, "type": "[1,3] hydrogen shift"}, {"product": "CC/N=C(\\C)N([NH3+])[CH-]O", "barrier": 296, "reaction_energy": 293, "error": 3, "type": "[1,3] hydrogen shift"}, {"product": "C.C=NC(=C)N(N)CO", "barrier": 347, "reaction_energy": 128, "error": 3, "type": "loss of methane"}, {"product": "C[C]NCC.N/N=C\\O", "barrier": 381, "reaction_energy": 204, "error": 3}]}
{"reactant": "C/C=C/C(=O)OO", "reactions_kj_mol": [{"product": "C/C=C/C1(O)OO1", "barrier": 212, "reaction_energy": 76, "error": 1}, {"product": "CC1C=C(OO)O1", "barrier": 264, "reaction_energy": 187, "error": 1, "type": "ring closure (ring of 4)"}, {"product": "C=C/C=C(\\O)OO", "barrier": 329, "reaction_energy": 118, "error": 1, "type": "[1,5] hydrogen shift"}]}